Calculated barriers (electronic energies, gas phase; ±0.6 kcal/mol)

C[C@H](N)[C@](C)(O)C([NH2:1])=[O:2] → C[C@H](N)[C@](C)(O)C(=[NH:1])[OH:2] ([1,3] hydrogen shift): broken N1–H3; formed O2–H3; activation energy 47.8 kcal/mol

C[C@H](N)[C@:1](C(N)=O)([CH3:2])[OH:3] → CC(N)[C:1](C(N)=O)=[CH2:2].[OH2:3] (loss of water): broken C1–O3, C2–H4; formed O3–H4; activation energy 73.7 kcal/mol

C[C@H:1](N)[C@@:2](C)(C(N)=O)[OH:3] → C/[C:1](N)=[C:2](\C)C(N)=O.[OH2:3] (loss of water): broken C1–H4, C2–O3; formed O3–H4; activation energy 79.7 kcal/mol

C[C@H](N)[C@:1](C)(O)[C:2](=O)[NH2:3] → C[C@H](N)[C@H:1](C)O.O=[C:2]=[NH:3] (loss of isocyanic acid): broken C1–C2, N3–H4; formed C1–H4; activation energy 84.2 kcal/mol

C[C@@H:1]([NH2:2])[C@@:3](C)(O)C(N)=O → C[CH:1]=[NH:2].C[CH:3](O)C(N)=O (fragmentation): broken C1–C3, N2–H4; formed C3–H4; activation energy 105.8 kcal/mol

CC(=O)N(S)/C(C)=[C:1](/[NH2:2])[Cl:3] → CC(=O)N(S)C(C)=[C:1]=[NH:2].[ClH:3] (loss of hydrogen chloride): broken C1–Cl3, N2–H4; formed Cl3–H4; activation energy 35.6 kcal/mol